Easiest reactions found, calculated (gas phase, no zero-point energy; reactants and products apart; closed-shell steps only)

CC1(O)SCC=C1N

| product | barrier (eV) | reaction energy (eV) | kind |
|---|---|---|---|
| CC(=O)/C(N)=C\CS | 2.16 ± 0.02 | 0.43 ± 0.02 |  |
| C[C@@]12O[C@]1(N)CCS2 | 2.22 ± 0.03 | 0.41 ± 0.02 |  |
| C=C(O)/C(N)=C\CS | 2.57 ± 0.09 | 0.87 ± 0.02 |  |
| Cc1sccc1N.O | 2.75 ± 0.02 | -0.04 ± 0.02 | loss of water |
| C.NC1=CCSC1=O | 3.72 ± 0.02 | -0.10 ± 0.02 | loss of methane |

* * *

CP(CN)C1C=C1

| product | barrier (eV) | reaction energy (eV) | kind |
|---|---|---|---|
| CP1[C@@H](N)[C@@H]2C[C@@H]21 | 1.79 ± 0.02 | -1.30 ± 0.02 |  |

* * *

C=CBOC.S=CCC1CP1

| product | barrier (eV) | reaction energy (eV) | kind |
|---|---|---|---|
| COBCCS/C=C/C1CP1 | 0.90 ± 0.03 | -0.95 ± 0.03 | addition |
| COB[C@@H]1C[C@@H](CC=S)CP1 | 2.10 ± 0.09 | -1.86 ± 0.03 |  |
| COBCCP1CC1CC=S | 2.54 ± 0.04 | -1.15 ± 0.03 | addition |

* * *

CC#CC(OC)[SiH2]Cl

| product | barrier (eV) | reaction energy (eV) | kind |
|---|---|---|---|
| COC=C=C(C)[SiH2]Cl | 1.82 ± 0.03 | -0.25 ± 0.02 | [1,3] shift of a group |
| C=O.CC=C=C[SiH2]Cl | 1.98 ± 0.03 | 0.16 ± 0.02 | loss of formaldehyde |
| COC(C)=C=C[SiH2]Cl | 2.82 ± 0.02 | -0.37 ± 0.02 | [1,3] shift of a group |
| C=C=C=C[SiH2]Cl.CO | 3.03 ± 0.02 | 0.88 ± 0.02 | loss of methanol |

* * *

CC[C@@H](N)[C@@H]1SC[C@@H]1C

| product | barrier (eV) | reaction energy (eV) | kind |
|---|---|---|---|
| CC1CSC1.CCC=N | 4.39 ± 0.03 | 0.92 ± 0.03 |  |
| CC.C[C@H]1CS[C@H]1C=N | 4.55 ± 0.03 | 0.85 ± 0.03 | loss of ethane |

* * *

CCC(=C=S)C1(Cl)CS1

| product | barrier (eV) | reaction energy (eV) | kind |
|---|---|---|---|
| CCC1=C(Cl)CSC1=S | 0.90 ± 0.03 | -1.66 ± 0.03 | [1,3] shift of a group |
| CC/C(C=S)=C(\Cl)C=S | 1.60 ± 0.09 | -0.17 ± 0.03 |  |
| CCC(=C=S)C1=CS1.Cl | 2.08 ± 0.03 | 1.82 ± 0.03 | loss of hydrogen chloride |
| CCC1=C(Cl)SCC1=S | 2.14 ± 0.03 | -1.42 ± 0.03 | [1,3] shift of a group |
| CCC1=C=[S+]CC1([S-])Cl | 2.29 ± 0.03 | 1.88 ± 0.09 | [1,5] shift of a group |

* * *

C=C(ON)C(O)NCO

| product | barrier (eV) | reaction energy (eV) | kind |
|---|---|---|---|
| C=C(C=O)ON.NCO | 1.84 ± 0.03 | 0.55 ± 0.03 |  |
| C=NC(O)C(=C)ON.O | 1.98 ± 0.03 | 0.66 ± 0.03 | loss of water |
| C=C(ON)C(N)O.C=O | 2.02 ± 0.03 | 0.81 ± 0.03 | loss of formaldehyde |
| C[C@@]1(ON)OCN[C@@H]1O | 2.28 ± 0.03 | -0.67 ± 0.03 |  |
| NO[C@@H]1COCN[C@@H]1O | 3.58 ± 0.03 | -0.35 ± 0.03 |  |
| NO[C@@H]1COCN[C@H]1O | 3.61 ± 0.03 | -0.40 ± 0.03 |  |

* * *

C=NC(F)(CC)C(=N)N

| product | barrier (eV) | reaction energy (eV) | kind |
|---|---|---|---|
| CCC1=NCNC1(N)F | 1.33 ± 0.03 | -0.36 ± 0.03 |  |
| C=N/C(=C/C)C(=N)N.F | 2.04 ± 0.03 | 0.77 ± 0.03 | loss of hydrogen fluoride |
| CCC1(F)NCNC1=N | 2.27 ± 0.03 | -0.34 ± 0.03 |  |
| C/N=C(\F)C(=N)N.C=C | 2.50 ± 0.03 | 1.01 ± 0.03 | loss of ethylene |
| C=NC(F)(C#N)CC.N | 2.90 ± 0.03 | 0.76 ± 0.03 | loss of ammonia |
| CC/C(F)=N/C.N=C=N | 3.01 ± 0.03 | 0.77 ± 0.03 |  |